Computed barriers and reaction energies (gas phase, electronic energies; products apart; ±3 kJ/mol)

reactant: C[C@](N)(F)[C@@H](Br)C(N=[CH2:1])=[S:2]
product: C[C@](N)(F)[C@@H](Br)C1=N[CH2:1][S:2]1
bonds: formed C1-S2
barrier: 92 kJ/mol
reaction energy: -13 kJ/mol

reactant: C=NC(=S)[C@H:1](Br)[C@@:2](C)(N)[F:3]
product: C=NC(=S)/[C:1](Br)=[C:2](\C)N.[FH:3]
bonds: broken C1-H4, C2-F3; formed F3-H4
barrier: 167 kJ/mol
reaction energy: 42 kJ/mol

reactant: C=NC(=S)[C@H](Br)[C@:1](N)([CH3:2])[F:3]
product: C=NC(=S)C(Br)[C:1](N)=[CH2:2].[FH:3]
bonds: broken C1-F3, C2-H4; formed F3-H4
barrier: 174 kJ/mol
reaction energy: 73 kJ/mol

reactant: C=NC(=S)[C@H](Br)[C@@:1](C)([NH2:2])[F:3]
product: C=NC(=S)C(Br)[C:1](C)=[NH:2].[FH:3]
bonds: broken C1-F3, N2-H4; formed F3-H4
barrier: 176 kJ/mol
reaction energy: 61 kJ/mol

reactant: C=NC(=[S:1])[C@H:2](Br)[C@@](C)(N)F
product: C=N/C([SH:1])=[C:2](\Br)C(C)(N)F
bonds: broken C2-H3; formed S1-H3
barrier: 238 kJ/mol
reaction energy: 38 kJ/mol

reactant: C[C@](N)(F)[C@@H:3](Br)C(N=[CH2:1])=[S:2]
product: C[C@](N)(F)[C@:3]1(Br)/C(=N\[CH3:1])[S:2]1
bonds: broken C3-H4; formed C1-H4, S2-C3
barrier: 251 kJ/mol
reaction energy: 36 kJ/mol